Dissociation: 9 computed examples (gas phase, no zero-point energy; closed-shell steps only)

barrier in kcal/mol
CNC1(Br)C=CNOC1 | CNC1=CC=[NH+]OC1.[Br-] | 9.1 ± 0.7
C=C(F)O[C@@H]1SS[C@H](C)[C@@H]1C | C=C([O-])F.C[C@@H]1C=[S+]S[C@@H]1C | 49.9 ± 2.1
COC([O-])(F)CCl | COC(=O)CCl.[F-] | 6.5 ± 0.5
CO/C(=C\N)OC(N)=C=O | CO/C([O-])=C\N.[NH2+]=C=C=O | 21.9 ± 0.7
CO/C([O-])=C\C(OO)[N+](=O)[O-] | COC(=O)/C=C/OO.O=N[O-] | 10.6 ± 0.8
C=CC/C=C(\C)C(C)ONS | C=CC/C=C(\C)C(C)[O-].N=[SH+] | 44.4 ± 2.2
C[C@@H]1CN[C@]1(N)S | CC1CNC1=[NH2+].[SH-] | 24.7 ± 0.5
CSN(CBr)SC | C/[S+]=N\CBr.C[S-] | 55.5 ± 2.1
CC/C(C)=N/C(N)Cl | CC/C(C)=N/C=[NH2+].[Cl-] | 17.5 ± 0.6